Computed reactions, easiest found (electronic energies, gas phase; products apart; machine-learned potential)

reaction, barrier, reaction energy (eV)
C[C@@]1(F)C[C@]1(Br)C=O>>CC1(F)CC(Br)=CO1,1.78 ± 0.09,-0.79 ± 0.02
C[C@@]1(F)C[C@]1(Br)C=O>>CC(F)CC(Br)=C=O,2.13 ± 0.02,-0.16 ± 0.02
C[C@@]1(F)C[C@]1(Br)C=O>>C=C(F)C/C(Br)=C/O,2.56 ± 0.03,-0.14 ± 0.02
C[C@@]1(F)C[C@]1(Br)C=O>>C[C@@]1(F)C[C@@H](Br)C1=O,2.60 ± 0.03,-0.36 ± 0.02
C[C@@]1(F)C[C@]1(Br)C=O>>C=C1CC1(Br)C=O.F,2.99 ± 0.02,1.04 ± 0.02
C[C@@]1(F)C[C@]1(Br)C=O>>CC1=CC1(Br)C=O.F,3.16 ± 0.02,1.18 ± 0.02